Isomers, calculated energies in kcal/mol (electronic energies, gas phase; best shapes found)

| isomer | energy |
|---|---|
| NOC(=S)CNC(Cl)CF | 0.0 |
| CNC(Cl)(CF)C(=S)ON | 3.3 ± 0.7 |
| NO[C@@]1(S)CN[C@]1(Cl)CF | 12.8 ± 0.7 |

| isomer | energy |
|---|---|
| CCC1(C)CCCCO1 | 0.0 |
| CCC(C)CCCC=O | 5.0 ± 0.4 |
| C/C=C(/C)CCCCO | 15.0 ± 0.4 |
| CC/C(C)=C/CCCO | 15.2 ± 0.4 |
| C=C(CC)CCCCO | 16.0 ± 0.4 |

| isomer | energy |
|---|---|
| C/C=C1/CN=CNC1 | 0.0 |
| CCC12CN=CN1C2 | 12.2 ± 0.6 |
| C=C1CN(C=N)C1C | 19.6 ± 0.6 |
| CC=C1CN[C]NC1 | 23.2 ± 0.6 |

| isomer | energy |
|---|---|
| CC/C(=C\C(C)C=O)C(=O)Br | 0.0 |
| C/C=C(\C=C(\C)CO)C(=O)Br | 5.9 ± 0.8 |
| CC/C(=C\C1(C)CO1)C(=O)Br | 17.9 ± 0.8 |

| isomer | energy |
|---|---|
| C=C(C#CCBr)CF | 0.0 |
| C=C=C(Br)C(=C)CF | 0.3 ± 0.6 |
| C=C=C=C(CF)CBr | 7.2 ± 0.6 |
| CC(=C=C=CBr)CF | 7.9 ± 0.6 |
| F[C@@H]1C[C@@H]1C#CCBr | 10.8 ± 0.6 |

| isomer | energy |
|---|---|
| C=NC1(O)CO1 | 0.0 |
| CC1(N=O)CO1 | 37.1 ± 0.4 |
| O=NCC1CO1 | 43.6 ± 0.4 |
| ON1CC12CO2 | 57.1 ± 0.4 |
| [O-][N+]1=C(CO)C1 | 59.6 ± 0.4 |
| OCC1=CN1O | 64.2 ± 0.4 |

| isomer | energy |
|---|---|
| CC/C(N)=N/C1CS1 | 0.0 |
| CC/C(N)=N/C=C/S | 3.2 ± 0.6 |
| CC/C(N)=N/CC=S | 5.0 ± 0.6 |
| CCC(=N)/N=C\CS | 8.4 ± 0.6 |
| C/C=C(\N)N/C=C/S | 12.4 ± 0.6 |
| CCC(N)/N=C/C=S | 12.6 ± 0.6 |
| CC[C@@]1(N)N=C[C@@H]1S | 17.6 ± 0.6 |
| NC1(/N=C/CS)CC1 | 22.6 ± 0.6 |

| isomer | energy |
|---|---|
| C/[O+]=C(\O)CCC#N | 0.0 |
| COC(=O)CCC#[NH+] | 0.4 ± 0.6 |
| C/[O+]=C(\O)CC1C=N1 | 32.5 ± 0.6 |
| CO/C([OH2+])=C\CC#N | 52.1 ± 0.6 |

| isomer | energy |
|---|---|
| C[C@@H](O)[C@H]1CCO[C@@]1(C)N | 0.0 |
| CC(=N)OCCCC(C)O | 5.4 ± 0.7 |
| CC(=N)[C@H](CCO)[C@@H](C)O | 7.7 ± 0.7 |

| isomer | energy |
|---|---|
| OC[C@@H]1SPS[C@@H]1[SiH3] | 0.0 |
| OC/C(=C/[SiH3])SPS | 17.6 ± 0.6 |
| OCC(=S)C([SiH3])PS | 20.1 ± 0.6 |
| OC/C(C[SiH3])=[S+]/P[S-] | 33.1 ± 0.6 |